Calculated relative energies of isomers, kcal/mol (gas phase, electronic energies; best shapes found; from a machine-learned potential, ±0.6 kcal/mol)

isomer,energy
NC(=O)OC1=C([C]F)C1,0.0
N=C(O)OC1=C([C]F)C1,17.7
C=C([C]F)[C]OC(N)=O,19.2